Loss of formaldehyde: 10 computed examples (electronic energies, gas phase; products apart; closed-shell steps only; from a machine-learned potential, ±2 kJ/mol)

barrier, reaction energy in kJ/mol
- CC[C@]1(N)C[C@@]1(F)CO → C=O.CC[C@]1(N)C[C@@H]1F: 397, 94
- CC/N=C(\C)C(N)CO → C=O.CC/N=C(\C)CN: 419, 101
- C=C=C=NCOC → C=C=CN=C.C=O: 195, 23
- C[SiH](C)NCCO → C=O.CN[SiH](C)C: 418, 94
- C#CC(CO)NC → C#CCNC.C=O: 377, 89
- C[C@H](Cl)OC[C@@](C)(Br)CO → C=O.C[C@@H](Br)CO[C@H](C)Cl: 427, 96
- COC(C)(CC[SiH3])N(C)C=O → C=NC(C)(CC[SiH3])OC.C=O: 415, 178
- COC(C)C(=O)CBr → C/C=C(\O)CBr.C=O: 241, 67
- COC1ONC1=S → C=O.SC1=CON1: 231, 117
- COC(C)C(=O)CBr → C/C=C(/O)CBr.C=O: 237, 76